Lowest calculated barriers found (gas phase, electronic energies; reactants and products apart; closed-shell steps only; from a machine-learned potential)

Start: C[C@H]1CC[C@@H](CO)N1
- C=C1CCC(C)N1.O: barrier 81.0 ± 0.6 kcal/mol; ΔE +7.4 ± 0.6 kcal/mol  (loss of water)
- C[C@H]1[CH-]C[C@@H](CO)[NH2+]1: barrier 82.5 ± 0.6 kcal/mol; ΔE +69.7 ± 0.6 kcal/mol  (hydrogen shift)
- CC(N)CC/C=C\O: barrier 83.7 ± 0.6 kcal/mol; ΔE +12.5 ± 0.6 kcal/mol
- C=CCCC(N)CO: barrier 84.3 ± 0.6 kcal/mol; ΔE +15.0 ± 0.6 kcal/mol
- C=O.CC1CCCN1: barrier 97.0 ± 0.6 kcal/mol; ΔE +24.4 ± 0.6 kcal/mol  (loss of formaldehyde)
- CCC(C)/N=C/CO: barrier 105.6 ± 0.6 kcal/mol; ΔE +9.2 ± 0.6 kcal/mol
- C/C=N\C(CC)CO: barrier 112.8 ± 0.6 kcal/mol; ΔE +12.8 ± 0.6 kcal/mol

---

Start: C=CN1[C@H](OC)OCO[C@H]1C
- C=CN([C]OC)C(C)OCO: barrier 48.0 ± 0.8 kcal/mol; ΔE +30.6 ± 0.8 kcal/mol
- C=COCOC(/N=C/C)OC: barrier 56.1 ± 0.8 kcal/mol; ΔE +14.0 ± 0.8 kcal/mol

---

Start: O=C1OCONO1
- C=O.N=O.O=C=O: barrier 27.6 ± 0.5 kcal/mol; ΔE -5.0 ± 0.5 kcal/mol
- NOC(=O)OC=O: barrier 50.2 ± 2.1 kcal/mol; ΔE -38.0 ± 0.5 kcal/mol
- C=O.O=C1ONO1: barrier 67.4 ± 0.5 kcal/mol; ΔE +25.0 ± 0.5 kcal/mol  (loss of formaldehyde)
- O=CONOC=O: barrier 83.6 ± 0.5 kcal/mol; ΔE -3.0 ± 0.5 kcal/mol

---

Start: C=C1ONC1=C=S.OC/N=C/[SiH3]
- C=C1ON/C1=C(/S)OC/N=C/[SiH3]: barrier 18.5 ± 0.8 kcal/mol; ΔE -26.3 ± 0.8 kcal/mol  (addition)
- OC/N=C/[SiH2]CC1=C(C=S)NO1: barrier 21.6 ± 0.8 kcal/mol; ΔE -46.7 ± 0.8 kcal/mol  (addition)
- C[C@]1([C@@H]([SiH3])/N=C\O)ONC1=C=S: barrier 32.6 ± 2.2 kcal/mol; ΔE -38.6 ± 0.8 kcal/mol  (addition)
- CC1(OC/N=C/[SiH3])ONC1=C=S: barrier 40.7 ± 0.9 kcal/mol; ΔE -26.2 ± 0.8 kcal/mol  (addition)